Calculated reactions and barriers (gas phase, electronic energies; machine-learned potential)

reactant: O/C(C(CF)=[CH2:1])=[CH:2]/F
product: OC1=C(CF)[CH2:1][CH:2]1F
bonds: formed C1-C2
barrier: 2.02 ± 0.03 eV
reaction energy: -0.01 ± 0.02 eV

reactant: C=C(CF)/C([OH:1])=[CH:2]\F
product: C=C(CF)C(=[O:1])[CH2:2]F
bonds: broken O1-H3; formed C2-H3
barrier: 2.44 ± 0.02 eV
reaction energy: -0.50 ± 0.02 eV

reactant: O/C(C(=[CH2:1])[CH2:2][F:3])=[CH:4]/F
product: OC(=C1[CH2:1][CH2:2]1)[CH:4](F)[F:3]
bonds: broken C2-F3; formed C1-C2, F3-C4
barrier: 3.69 ± 0.09 eV
reaction energy: +0.31 ± 0.02 eV